Calculated relative energies of isomers, kcal/mol (gas phase, electronic energies; best shapes found)

CCCC(=O)S  0.0
CCC(S)C=O  11.1 ± 0.4
CC/C(S)=C/O  14.6 ± 0.4
CC[C@H]1S[C@H]1O  17.2 ± 0.4
CC/C(S)=C\O  18.1 ± 0.4
CC[C@H]1O[C@@H]1S  31.5 ± 0.4

CC/C=C1\NCC(C)C(=O)O1  0.0
CC/C=C1\N=CC(C)C1(O)O  7.2 ± 0.8
CCC=C=NCC(C)C(=O)O  11.1 ± 0.8

C=CCNC(=O)NC  0.0
C=C(CN)/C(O)=N/C  17.1 ± 0.6
C=C1CNC1(O)NC  36.0 ± 0.6

C=C(C)CC(=O)OC(=O)CO  0.0
C=C1COC(CO)OC(=O)C1  11.0 ± 0.4
C=C(C)CC(=O)O/C(O)=C\O  17.1 ± 0.4

OC1=[C-][NH+]=CC1=S  0.0
[NH-]C=C=C(O)C#[S+]  9.8 ± 2.1
OC(=C=S)C1=CN1  30.7 ± 2.1

COC(=O)CC(=O)OC(=O)CCCO  0.0
COC(=O)/C=C(\O)OC(=O)CCCO  4.5 ± 0.6
CO/C(O)=C/C(=O)OC(=O)CCCO  7.9 ± 0.6